Calculated barriers (electronic energies, gas phase; relative to separate molecules; closed-shell steps only)

COPCC(C)(O)Br
* Br.COPCC(C)=O, Ea = 1.29 ± 0.03 eV  (loss of hydrogen bromide)
* Br.COP/C=C(/C)O, Ea = 1.62 ± 0.03 eV  (loss of hydrogen bromide)
* COP/C=C(\C)Br.O, Ea = 3.29 ± 0.02 eV  (loss of water)
* C=C(Br)CPOC.O, Ea = 3.39 ± 0.02 eV  (loss of water)

CCN(C)OC(C)C=N
* C/C=N/C.CC(O)C=N, Ea = 2.54 ± 0.03 eV
* C=NCC.CC(O)C=N, Ea = 2.59 ± 0.03 eV
* C/C=N\C.CC(O)C=N, Ea = 2.59 ± 0.03 eV

N/C(F)=C(\N)S.SNNCCl
* N[C@@H](S)[C@](N)(F)N(CCl)NS, Ea = 1.92 ± 0.03 eV  (addition)

CC1=C(C)C(=O)NC(=O)C1
* CC1=C(C)C(O)=NC(=O)C1, Ea = 2.03 ± 0.03 eV  ([1,3] hydrogen shift)
* CC1=C(C)C(=O)[NH2+]C([O-])=C1, Ea = 3.16 ± 0.03 eV  (hydrogen shift)
* Cc1cc(=O)[nH]c(O)c1C, Ea = 4.46 ± 0.03 eV  ([1,5] hydrogen shift)

CC(F)NC(=O)Cl
* CC(F)N=C=O.Cl, Ea = 1.67 ± 0.02 eV  (loss of hydrogen chloride)
* CC(F)/N=C(/O)Cl, Ea = 2.28 ± 0.02 eV  ([1,3] hydrogen shift)
* C/C=N/C(=O)Cl.F, Ea = 2.50 ± 0.02 eV  (loss of hydrogen fluoride)
* C/C=N\C(=O)Cl.F, Ea = 2.50 ± 0.02 eV  (loss of hydrogen fluoride)
* CC=N.O=C(F)Cl, Ea = 2.50 ± 0.02 eV
* C=CNC(=O)Cl.F, Ea = 2.51 ± 0.02 eV  (loss of hydrogen fluoride)
* C=CF.N=C(O)Cl, Ea = 2.93 ± 0.02 eV

CCC(C)(C)C1(C)CN1
* CCC(C)(C)/C(C)=N\C, Ea = 3.02 ± 0.03 eV
* C=C(C)CC.C[C-]1C[NH2+]1, Ea = 3.50 ± 0.03 eV
* C.CCC(C)(C)C1=NC1, Ea = 4.15 ± 0.09 eV  (loss of methane)

CC1=C=[S+][C-]=C1C.CN(CN)CF
* CC1=C(C)[C@@]2(CN(CN)CF)S[C@@H]12, Ea = 2.51 ± 0.04 eV

C/C=C(/N)NC.CCOC(=N)F
* C/C=C(\NC)NC(=N)OCC.F, Ea = 1.63 ± 0.04 eV
* CCO[C@@H](F)N[C@@H](C)C(=N)NC, Ea = 2.49 ± 0.04 eV  (addition)
* CCO/C(F)=N\[C@@H](C)[C@@H](N)NC, Ea = 3.24 ± 0.04 eV  (addition)
* CN[C@@H](N)[C@@H](C)[C@@H](C)OC(=N)F, Ea = 4.23 ± 0.04 eV  (addition)

C=C(C)N1CP1.O=NCS
* CC(C)(O/N=C/S)N1CP1, Ea = 0.97 ± 0.03 eV  (addition)
* C=C(CONCS)N1CP1, Ea = 1.11 ± 0.03 eV  (addition)

CNC1=C(C)OC1C
* C/C=C(\NC)C(C)=O, Ea = 1.14 ± 0.02 eV  (ring opening)
* C/C=C(/NC)C(C)=O, Ea = 1.33 ± 0.02 eV  (ring opening)
* C=C=C(NC)C(C)O, Ea = 3.23 ± 0.03 eV
* CCOC(C)=C=NC, Ea = 4.09 ± 0.03 eV

CN1NC1(C)S.CP/C=C/CO
* CPC[C@@H](CO)S[C@]1(C)NN1C, Ea = 1.97 ± 0.04 eV  (addition)

CC1=NCOC1.FC1SC1=C=S
* CC1=[N+](C(F)C([S-])=C=S)COC1, Ea = 0.70 ± 0.04 eV
* CC1(C(=S)C2=C(F)S2)COCN1, Ea = 2.22 ± 0.04 eV  (addition)